Calculated reactions, lowest barriers found (gas phase, no zero-point energy; products apart; closed-shell steps only; machine-learned potential)

**C=C(CN)C(C)(C)CS**
  C=S.CC(C)=C(C)CN   Ea = 38.0 ± 0.6 kcal/mol, ΔE 25.9 ± 0.6 kcal/mol
  CC1(C)CSC1(C)CN   Ea = 51.5 ± 2.1 kcal/mol, ΔE -8.0 ± 0.6 kcal/mol
  C=C(CN)C(C)C.C=S   Ea = 78.7 ± 0.6 kcal/mol, ΔE 26.9 ± 0.6 kcal/mol
  C=C(CN)CC(C)(C)S   Ea = 83.2 ± 0.6 kcal/mol, ΔE -1.8 ± 0.6 kcal/mol
  C=CC(C)(C)CS.C=N   Ea = 104.9 ± 0.6 kcal/mol, ΔE 22.1 ± 0.6 kcal/mol


**CC1(NO)CC(=O)O1**
  C=C(C)NO.O=C=O   Ea = 22.9 ± 0.6 kcal/mol, ΔE -7.9 ± 0.6 kcal/mol
  C=C=O.CC(=O)NO   Ea = 46.7 ± 0.6 kcal/mol, ΔE 18.0 ± 0.6 kcal/mol
  CC1(O)CC(=O)ON1   Ea = 51.7 ± 0.6 kcal/mol, ΔE -12.9 ± 0.6 kcal/mol


**C/C=N/P(C)Br**
  Br.C=P/N=C/C   Ea = 53.6 ± 0.4 kcal/mol, ΔE 45.8 ± 0.4 kcal/mol
  C=CNP(C)Br   Ea = 71.0 ± 0.4 kcal/mol, ΔE 2.8 ± 0.4 kcal/mol
  C/C=N/PCBr   Ea = 77.9 ± 0.4 kcal/mol, ΔE 28.7 ± 0.4 kcal/mol


**C#C[C@](C)(CC)[C@@]1(C)CO1**
  C=C.C=C=C(C)C1(C)CO1   Ea = 57.8 ± 0.4 kcal/mol, ΔE 23.6 ± 0.4 kcal/mol
  C#CC(C)(CC)C(=C)CO   Ea = 61.2 ± 0.4 kcal/mol, ΔE -7.0 ± 0.4 kcal/mol
  C=C1CO1.C=C=C(C)CC   Ea = 70.6 ± 0.4 kcal/mol, ΔE 31.4 ± 0.4 kcal/mol
  CCC(C)=C=CCC(C)=O   Ea = 79.5 ± 2.0 kcal/mol, ΔE -28.6 ± 0.4 kcal/mol


**C1=C2CC(N2)SS1**
  S=CC1=[NH+]C([S-])C1   Ea = 16.9 ± 2.1 kcal/mol, ΔE 6.3 ± 2.1 kcal/mol
  C=C(C=S)NC=S   Ea = 27.2 ± 0.6 kcal/mol, ΔE -36.7 ± 0.5 kcal/mol
  N=C(C=S)CC=S   Ea = 30.6 ± 0.5 kcal/mol, ΔE -22.3 ± 0.5 kcal/mol


**C=C(N)C1=NCN=C1**
  C=C(N)c1c[nH]cn1   Ea = 36.6 ± 0.6 kcal/mol, ΔE -14.0 ± 0.6 kcal/mol
  C=C(N)c1cnc[nH]1   Ea = 39.1 ± 0.6 kcal/mol, ΔE -12.8 ± 0.6 kcal/mol
  CC(=N)C1=NCN=C1   Ea = 70.3 ± 0.6 kcal/mol, ΔE -1.7 ± 0.6 kcal/mol
  C=C(N)C1=NCN[C]1   Ea = 79.6 ± 0.6 kcal/mol, ΔE 35.0 ± 0.6 kcal/mol